Calculated relative energies of isomers, kcal/mol (electronic energies, gas phase; best shapes found; ±0.8 kcal/mol)

CN/N=C1\CCCC(C)=C1F  0.0
CNN[C@]12C[C@H]1CC(C)=C2F  26.3
CC/C=C(/C)C(F)=C=NNC  40.8